Calculated relative energies of isomers, kcal/mol (gas phase, electronic energies; best shapes found)

isomer,energy
CC(=O)[C@H](Cl)[C@H](C)F,0.0
C[C@H](F)C(=O)[C@H](C)Cl,2.2 ± 0.6
C=C[C@@](O)(Cl)[C@H](C)F,11.5 ± 0.6
C/C(F)=C(/Cl)C(C)O,14.4 ± 0.6
C[C@H]1O[C@]1(Cl)[C@H](C)F,21.4 ± 0.6

isomer,energy
C/N=C/C(C)(O)CF,0.0
CN/C=C(/C)OCF,11.7 ± 0.6
CN[C]C(C)OCF,38.4 ± 0.6

isomer,energy
N#Cc1ccc(CC=O)cc1,0.0
N#Cc1ccc(/C=C\O)cc1,4.0 ± 0.8
N#CC1=CC/C(=C\C=O)C=C1,25.2 ± 0.8

isomer,energy
C=C1CN(C)C(N)(N)C1,0.0
C=C(C)CN(C)C(=N)N,1.3 ± 0.6
C=C(CN)C/C(N)=N/C,2.4 ± 0.6
CN1C[C@]2(C)C[C@@]1(N)N2,13.5 ± 0.6

isomer,energy
C[C@H]1C[C@@H](C=S)S[C@H]1O,0.0
C[C@H](C=O)C[C@@H]1S[C@@H]1S,10.4 ± 0.6
CC(C=O)C/C(S)=C\S,10.6 ± 0.6
C[C@H](C=O)C[C@H](S)C=S,10.7 ± 0.6
CC1COSC=C(S)C1,18.3 ± 0.6
C/C(=C\O)CC(S)C=S,19.0 ± 0.6

isomer,energy
CC1=COC(C)C1,0.0
CC/C=C(/C)C=O,1.3 ± 0.3
C=CCC(C)C=O,6.3 ± 0.3
C=CC/C(C)=C\O,13.7 ± 0.3
C[C@H]1C[C@H](C)[C]O1,40.3 ± 0.3
CC1=C[OH+]C(C)[CH-]1,74.4 ± 0.3